Computed activation energies (electronic energies, gas phase; relative to separate molecules; closed-shell steps only)

Reactant: CC(=O)OC(=O)CCN.Cl
Product: CC(=O)O.NCCC(=O)Cl
Barrier: 12.8 ± 0.7 kcal/mol

Reactant: CC(=O)OC(=O)CCN.Cl
Product: CC(=O)Cl.NCCC(=O)O
Barrier: 25.8 ± 0.7 kcal/mol


Reactant: CC(=O)OC(=O)CP(C)C.CN
Product: CNC(C)(O)OC(=O)CP(C)C
Barrier: 31.4 ± 0.8 kcal/mol


Reactant: CCC(=O)OC(C)=O.CN
Product: CCC(=O)OC(C)(O)NC
Barrier: 30.5 ± 0.7 kcal/mol


Reactant: C[C@@H]1C=C=C2S[C@H]2C1
Product: C[C@@H]1C=C2C(=S)[C@H]2C1
Barrier: 28.7 ± 2.6 kcal/mol

Reactant: C[C@@H]1C=C=C2S[C@H]2C1
Product: C=CSC#C/C=C/C
Barrier: 29.8 ± 0.6 kcal/mol

Reactant: C[C@@H]1C=C=C2S[C@H]2C1
Product: CC1=CC#CC(S)C1
Barrier: 41.8 ± 0.8 kcal/mol

Reactant: C[C@@H]1C=C=C2S[C@H]2C1
Product: C=CC(C)C=C=C=S
Barrier: 49.2 ± 0.6 kcal/mol

Reactant: C[C@@H]1C=C=C2S[C@H]2C1
Product: CC1C=C=C(C=S)C1
Barrier: 63.7 ± 0.6 kcal/mol


Reactant: C=CC(=C)C.FCCF
Product: CC(C)=CCC(F)CF
Barrier: 54.6 ± 2.1 kcal/mol

Reactant: C=CC(=C)C.FCCF
Product: C=CC(C)(C)C(F)CF
Barrier: 56.6 ± 2.1 kcal/mol

Reactant: C=CC(=C)C.FCCF
Product: C=CC(C)(F)CCCF
Barrier: 79.5 ± 0.6 kcal/mol

Reactant: C=CC(=C)C.FCCF
Product: C=C(C)[C@@H](C)[C@@H](F)CF
Barrier: 92.7 ± 0.7 kcal/mol

Reactant: C=CC(=C)C.FCCF
Product: C=CC(=C)CCCF.F
Barrier: 95.2 ± 0.6 kcal/mol


Reactant: C=CC(=C)OC.C[Si](C)(C)CF
Product: C=C(OC)C(CF)C[Si](C)(C)C
Barrier: 64.3 ± 0.8 kcal/mol

Reactant: C=CC(=C)OC.C[Si](C)(C)CF
Product: C=C(CCC(F)[Si](C)(C)C)OC
Barrier: 85.7 ± 0.9 kcal/mol


Reactant: F[C@@H]1NO[C@@H]2C[C@H]12
Product: C1=NO[C@@H]2C[C@H]12.F
Barrier: 37.3 ± 0.5 kcal/mol

Reactant: F[C@@H]1NO[C@@H]2C[C@H]12
Product: F.[C]1NO[C@@H]2C[C@H]12
Barrier: 40.2 ± 0.5 kcal/mol

Reactant: F[C@@H]1NO[C@@H]2C[C@H]12
Product: C=C1CONC1F
Barrier: 67.6 ± 0.6 kcal/mol

Reactant: F[C@@H]1NO[C@@H]2C[C@H]12
Product: ONC(F)C1C=C1
Barrier: 80.0 ± 0.5 kcal/mol


Reactant: C#CCCF.NO
Product: [CH-]=C(CCF)[NH2+]O
Barrier: 37.6 ± 0.5 kcal/mol

Reactant: C#CCCF.NO
Product: NO/C=C/CCF
Barrier: 51.4 ± 0.5 kcal/mol

Reactant: C#CCCF.NO
Product: C=C(CCF)ON
Barrier: 52.0 ± 0.5 kcal/mol